Loss of methane: 6 computed examples (gas phase, no zero-point energy; products apart; closed-shell steps only; from a machine-learned potential)

reaction energy, barrier in kcal/mol
- CC/C(=C(\C)O)C(C)N → C.CC/C(=C\N)C(C)=O: 1.2 ± 0.6, 54.8 ± 0.6
- CC/C=C(\CO)C(C)Cl → C.C=C/C(=C/O)C(C)Cl: 15.9 ± 0.6, 81.8 ± 0.6
- COCCS[SiH](C)SC → C.CS[SiH](C)SCC=O: -0.4 ± 0.6, 90.3 ± 2.1
- CCC(C)(P)C(C)C → C.CC[C@@]1(C)P[C@@H]1C: 12.6 ± 0.6, 94.1 ± 2.1
- CC(O)=C=C1[C@@H](P)CC[Si@@H]1C → C.C[Si@H]1CC[C@H](P)C1=C=C=O: 16.4 ± 0.8, 94.3 ± 0.8
- CCC(C)P(N)COC → C.C[C@@H]1OCP(N)[C@@H]1C: -3.0 ± 0.6, 104.8 ± 2.1